Computed reactions and their energies (gas phase, no zero-point energy; reactants and products apart; closed-shell steps only; machine-learned potential)

# CC(=O)/C=C/c1ccco1.CN=[N+]=[N-]
1. CC(=O)[C@H]1[C@H](c2ccco2)N=NN1C; energy change -20.2 ± 1.0 kcal/mol  ([3+2] cycloaddition)

# CC[C@H](C)N(O)[C@@H](O)F
1. CCC(C)N(O)C=O.F; energy change 0.3 ± 0.6 kcal/mol  (loss of hydrogen fluoride)
2. CCC(C)NO.O=CF; energy change 10.3 ± 0.6 kcal/mol
3. CCC(C)/N=C(/O)F.O; energy change -29.9 ± 0.6 kcal/mol  (loss of water)
4. C=CCC.ONC(O)F; energy change 22.1 ± 0.6 kcal/mol
5. CC(C)CN(O)C(O)F; energy change -0.9 ± 0.6 kcal/mol

# CC(N)OCN
1. C=N.CC(N)O; energy change 18.3 ± 0.4 kcal/mol
2. C=CN.NCO; energy change 19.2 ± 0.4 kcal/mol
3. CC=N.NCO; energy change 16.2 ± 0.4 kcal/mol
4. C=O.CC(N)N; energy change 18.2 ± 0.4 kcal/mol  (loss of formaldehyde)
5. CC(N)=O.CN; energy change -7.0 ± 0.4 kcal/mol  (loss of methylamine)
6. C=N.CC(N)=O.[H][H]; energy change 26.3 ± 0.4 kcal/mol
7. C=COCN.N; energy change 19.0 ± 0.4 kcal/mol  (loss of ammonia)

# C=C(C)CC(=O)/C=C/CCl
1. C=C(C)/C=C(O)/C=C/CCl; energy change 5.8 ± 0.7 kcal/mol  ([1,3] hydrogen shift)
2. CC1=CC(/C=C/CCl)OC1; energy change 6.3 ± 0.7 kcal/mol
3. C=C(C)C.O=C=C=CCCl; energy change 42.9 ± 0.7 kcal/mol
4. C=C1COC(/C=C/CCl)C1; energy change 9.3 ± 0.7 kcal/mol